Calculated reaction path (gas phase, electronic energies; from a machine-learned potential, ±0.3 kcal/mol)

OC(O)C1=CCCC1 → O.O=CC1=CCCC1 (loss of water)

Reactant (Å):
O -0.66 1.65 -1.91
C -0.83 0.27 -1.66
O -0.18 -0.49 -2.65
C -0.33 0.00 -0.28
C -1.03 -0.55 0.71
C -0.23 -0.64 1.98
C 1.21 -0.39 1.49
C 1.07 0.37 0.16
H -0.96 1.81 -2.80
H -1.88 -0.02 -1.75
H 0.77 -0.33 -2.55
H -2.06 -0.85 0.63
H -0.56 0.12 2.69
H -0.33 -1.61 2.47
H 1.82 0.15 2.22
H 1.70 -1.34 1.30
H 1.84 0.10 -0.56
H 1.13 1.46 0.29

Transition state (Å), 44.8 kcal/mol above it:
O -0.72 1.65 -2.04
C -1.04 0.51 -1.50
O -0.27 -0.36 -2.79
C -0.41 0.11 -0.23
C -1.00 -0.60 0.73
C -0.14 -0.71 1.96
C 1.24 -0.26 1.44
C 0.95 0.61 0.21
H -0.21 0.83 -2.88
H -2.06 0.12 -1.63
H 0.57 -0.72 -2.48
H -2.01 -1.00 0.66
H -0.52 -0.04 2.73
H -0.13 -1.71 2.38
H 1.82 0.26 2.20
H 1.80 -1.15 1.14
H 1.71 0.51 -0.57
H 0.89 1.67 0.45

Product (Å), at -0.9 kcal/mol:
O 0.66 0.39 -2.20
C -0.18 -0.03 -1.42
O -1.02 -0.14 -4.42
C 0.00 -0.04 0.03
C -0.95 -0.45 0.88
C -0.50 -0.31 2.31
C 1.02 -0.09 2.17
C 1.23 0.45 0.75
H -0.27 0.14 -3.88
H -1.14 -0.42 -1.79
H -1.04 0.49 -5.15
H -1.92 -0.81 0.59
H -1.00 0.56 2.76
H -0.76 -1.17 2.92
H 1.42 0.57 2.94
H 1.52 -1.05 2.27
H 2.15 0.08 0.29
H 1.27 1.54 0.71

Bond lengths, start to saddle to product (Å; atoms in order): O1–H9 0.96, 1.28, 1.94; C2–O3 1.41, 1.74, 3.13; O3–H9 2.44, 1.19, 0.97